Easiest reactions found, calculated (gas phase, no zero-point energy; products apart; closed-shell steps only)

# CCCC(C)(C)C(C)Cl

| product | reaction energy (kcal/mol) | barrier (kcal/mol) | kind |
|---|---|---|---|
| C=CC(C)(C)CCC.Cl | +19.8 ± 0.6 | 55.4 ± 0.6 | loss of hydrogen chloride |
| C.C=C(CCC)C(C)Cl | +19.7 ± 0.6 | 92.4 ± 2.1 | loss of methane |
| C.CC1(C)CCC1(C)Cl | +18.4 ± 0.6 | 105.7 ± 2.1 | loss of methane |
| C=CC.CC(C)C(C)Cl | +22.3 ± 0.6 | 111.0 ± 0.7 | loss of propene |